Reactions found by calculation (electronic energies, gas phase; products apart; closed-shell steps only; from a machine-learned potential)

reactant: C=[C:1]1[C:2](=O)[N:3]=[C:4]1N(C)N
product: C=[C:1]=[C:2]=O.CN(N)[C:4]#[N:3]
bonds: broken C1–C4, C2–N3
barrier: 62.5 ± 0.6 kcal/mol
reaction energy: 45.7 ± 0.6 kcal/mol

---

reactant: C=[C:1](C=[S:2])[CH:3](CCOC)[OH:4]
product: C=[C:1]=C[SH:2].COCC[CH:3]=[O:4]
bonds: broken C1–C3, O4–H5; formed S2–H5
barrier: 60.5 ± 0.7 kcal/mol
reaction energy: 33.8 ± 0.7 kcal/mol

reactant: COCCC([C:2](C=S)=[CH2:1])[OH:3]
product: COCC[C@H]1[C@:2](C=S)([CH3:1])[O:3]1
bonds: broken O3–H4; formed C1–H4, C2–O3
barrier: 72.3 ± 0.7 kcal/mol
reaction energy: 11.2 ± 0.7 kcal/mol

reactant: CO[CH2:3]CC(O)[C:2](C=S)=[CH2:1]
product: CO[C@@H:3]1C[C@H](O)[C@@H:2](C=S)[CH2:1]1
bonds: broken C3–H4; formed C1–C3, C2–H4
barrier: 90.2 ± 0.7 kcal/mol
reaction energy: -13.5 ± 0.7 kcal/mol

reactant: C=C(C=S)[CH:1]([OH:2])[CH2:3]COC
product: C=C(C=S)[CH:1]=[O:2].COC[CH3:3]
bonds: broken C1–C3, O2–H4; formed C3–H4
barrier: 91.5 ± 0.7 kcal/mol
reaction energy: 15.3 ± 0.7 kcal/mol

---

reactant: CNC(=[NH:1])[CH2:2]C(=S)ON
product: CN/C([NH2:1])=[CH:2]\C(=S)ON
bonds: broken C2–H3; formed N1–H3
barrier: 51.0 ± 0.7 kcal/mol
reaction energy: -1.9 ± 0.6 kcal/mol

reactant: C[NH:1]C(CC(=S)ON)=[NH:2]
product: C/[N:1]=C(\CC(=S)ON)[NH2:2]
bonds: broken N1–H3; formed N2–H3
barrier: 53.7 ± 0.6 kcal/mol
reaction energy: 2.5 ± 0.6 kcal/mol

reactant: CNC(C[C:2](=S)[O:3]N)=[NH:1]
product: CNC1=[N:1][C:2](=S)C1.N[OH:3]
bonds: broken N1–H4, C2–O3; formed N1–C2, O3–H4
barrier: 67.6 ± 0.7 kcal/mol
reaction energy: 29.0 ± 0.6 kcal/mol

reactant: C[NH:1][C:2](CC(=S)ON)=[NH:3]
product: C[NH2:1].NOC(=S)C[C:2]#[N:3]
bonds: broken N1–C2, N3–H4; formed N1–H4
barrier: 70.4 ± 0.6 kcal/mol
reaction energy: 18.6 ± 0.6 kcal/mol

---

reactant: C/C=C(/N)C1([SH:1])CC(=O)N=[N:2]1
product: C/C=C(/N)C1([S-:1])CC(=O)N=[NH+:2]1
bonds: broken S1–H3; formed N2–H3
barrier: 30.7 ± 0.8 kcal/mol
reaction energy: 17.6 ± 0.8 kcal/mol

reactant: C/C=[C:1](/[NH2:2])[C:3]1(S)CC(=O)[N:4]=N1
product: CC=[C:1]=[NH:2].O=C1C[C:3](S)=N[NH:4]1
bonds: broken C1–C3, N2–H5; formed N4–H5
barrier: 53.2 ± 0.8 kcal/mol
reaction energy: 10.1 ± 0.8 kcal/mol

reactant: C/C=C(/N)[C:1]1([SH:2])N=NC(=[O:4])[CH2:3]1
product: C/C=C(/N)[C:1](/N=N\C(=[CH2:3])[OH:4])=[S:2]
bonds: broken C1–C3, S2–H5; formed O4–H5
barrier: 59.6 ± 0.8 kcal/mol
reaction energy: 30.6 ± 0.8 kcal/mol

reactant: C/[CH:1]=C(\C1(S)CC(=O)N=N1)[NH2:2]
product: C[CH2:1]C(C1(S)CC(=O)N=N1)=[NH:2]
bonds: broken N2–H3; formed C1–H3
barrier: 68.1 ± 0.8 kcal/mol
reaction energy: -4.2 ± 0.8 kcal/mol

---

reactant: C=[C:3]1C(C)C(=[CH2:1])[O:2]1
product: C=[C:3]1C(C)C(=[O:2])[CH2:1]1
bonds: broken O2–C3; formed C1–C3
barrier: 65.4 ± 2.0 kcal/mol
reaction energy: -12.3 ± 0.3 kcal/mol

---

reactant: C[C@H]1[C@@H:1]2C=C[C@@:2]1(Br)[O:3][C@@:4]2(C)Cl
product: CC1[CH:1]=CC=[C:2]1Br.C[C:4](Cl)=[O:3]
bonds: broken C1–C4, C2–O3
barrier: 26.0 ± 0.8 kcal/mol
reaction energy: -0.1 ± 0.8 kcal/mol

reactant: C[C@H]1[C@@H]2C=C[C@@]1(Br)O[C@@:1]2([CH3:2])[Cl:3]
product: C[C@H]1[C@@H]2C=C[C@@]1(Br)O[C:1]2=[CH2:2].[ClH:3]
bonds: broken C1–Cl3, C2–H4; formed Cl3–H4
barrier: 32.9 ± 0.8 kcal/mol
reaction energy: 15.9 ± 0.8 kcal/mol